Calculated reaction energies (gas phase, no zero-point energy; reactants and products apart; closed-shell steps only)

reactant: CC1=NNC1CO
product: C/C(=C/CO)N=N
reaction energy: -3 ± 1 kcal/mol

reactant: CC1=NNC1CO
product: CC1N=[NH+][C-]1CO
reaction energy: 31 ± 1 kcal/mol

reactant: CC1=NNC1CO
product: C=C1NN=C1C.O
reaction energy: 14 ± 1 kcal/mol

---

reactant: CNC(Cl)SN
product: C/N=C/SN.Cl
reaction energy: 11 ± 1 kcal/mol

---

reactant: CC(C)(O)C(C)(O)C#CN
product: CC(C)=O.CC(O)=C=CN
reaction energy: 7 ± 1 kcal/mol

reactant: CC(C)(O)C(C)(O)C#CN
product: C#CN.CC(=O)C(C)(C)O
reaction energy: 12 ± 1 kcal/mol

reactant: CC(C)(O)C(C)(O)C#CN
product: C=C(C)C(C)(O)C#CN.O
reaction energy: 19 ± 1 kcal/mol

reactant: CC(C)(O)C(C)(O)C#CN
product: CC(C)(O)C1(C)O/C1=C/N
reaction energy: 5 ± 1 kcal/mol

reactant: CC(C)(O)C(C)(O)C#CN
product: C.CC(C)(O)C(=O)C#CN
reaction energy: 6 ± 1 kcal/mol

---

reactant: OC1(F)CCCOC1
product: F.O=C1CCCOC1
reaction energy: 12 ± 1 kcal/mol

reactant: OC1(F)CCCOC1
product: F.OC1=CCCOC1
reaction energy: 21 ± 1 kcal/mol

reactant: OC1(F)CCCOC1
product: F.OC1=COCCC1
reaction energy: 21 ± 1 kcal/mol

reactant: OC1(F)CCCOC1
product: FC1=CCCOC1.O
reaction energy: 24 ± 1 kcal/mol

reactant: OC1(F)CCCOC1
product: C=CCC(O)(F)CO
reaction energy: 10 ± 1 kcal/mol

reactant: OC1(F)CCCOC1
product: CCCOCC(=O)F
reaction energy: 5 ± 1 kcal/mol

reactant: OC1(F)CCCOC1
product: COCCCC(=O)F
reaction energy: 3 ± 1 kcal/mol

---

reactant: CCC(C)S/C=C/C=N
product: C/C=C/C.N=CCC=S
reaction energy: 27 ± 1 kcal/mol

reactant: CCC(C)S/C=C/C=N
product: C/C=C\C.N=CCC=S
reaction energy: 28 ± 1 kcal/mol

reactant: CCC(C)S/C=C/C=N
product: C=CCC.N=CCC=S
reaction energy: 29 ± 1 kcal/mol

reactant: CCC(C)S/C=C/C=N
product: CCC(C)SC=C=CN
reaction energy: 19 ± 1 kcal/mol

reactant: CCC(C)S/C=C/C=N
product: C/C=C/C.N=C/C=C/S
reaction energy: 23 ± 1 kcal/mol

reactant: CCC(C)S/C=C/C=N
product: C[C@H]1CC[C@@H](CC=N)S1
reaction energy: -15 ± 1 kcal/mol

---

reactant: CN1O[C@]12C[C@H](Cl)CO2
product: C/[N+]([O-])=C1/CC(Cl)CO1
reaction energy: -3 ± 1 kcal/mol

reactant: CN1O[C@]12C[C@H](Cl)CO2
product: C=N[C@]1(O)C[C@H](Cl)CO1
reaction energy: -42 ± 1 kcal/mol

reactant: CN1O[C@]12C[C@H](Cl)CO2
product: CN1OCC(Cl)CC1=O
reaction energy: -24 ± 1 kcal/mol

reactant: CN1O[C@]12C[C@H](Cl)CO2
product: CN1OC12CC=CO2.Cl
reaction energy: 16 ± 1 kcal/mol

---

reactant: F/C=C1\C=CS1.OCSC1CO1
product: OCS[C@H]1O[C@@H]1[C@H](F)C1=CCS1
reaction energy: -30 ± 1 kcal/mol

---

reactant: S=NC(Cl)O/C(S)=C(\Cl)Br
product: O=C(S)C(Cl)(Br)S/N=C/Cl
reaction energy: -41 ± 2 kcal/mol

reactant: S=NC(Cl)O/C(S)=C(\Cl)Br
product: S=[NH+]C(Cl)O/C([S-])=C(\Cl)Br
reaction energy: -4 ± 2 kcal/mol

reactant: S=NC(Cl)O/C(S)=C(\Cl)Br
product: O=C=C(Cl)Br.SS/N=C/Cl
reaction energy: -8 ± 2 kcal/mol

reactant: S=NC(Cl)O/C(S)=C(\Cl)Br
product: S=C1O[C@H](Cl)N(S)[C@@]1(Cl)Br
reaction energy: -41 ± 2 kcal/mol

reactant: S=NC(Cl)O/C(S)=C(\Cl)Br
product: Cl/C(Br)=C1\OC(Cl)NSS1
reaction energy: -40 ± 2 kcal/mol